Computed reactions and barriers (electronic energies, gas phase; products apart; closed-shell steps only; from a machine-learned potential)

reactant: CC[C@](C)(F)[C@@H]([NH2:1])[SH:2]
product: CC[C@](C)(F)[C@@H]([NH3+:1])[S-:2]
bonds: broken S2–H3; formed N1–H3
barrier: 1.39 ± 0.02 eV
reaction energy: 0.77 ± 0.02 eV

reactant: C[C@@H](CCl)[C@:1]1(C)N[CH2:2]1
product: CC(CCl)/[C:1](C)=[NH+]/[CH2-:2]
bonds: broken C1–C2
barrier: 2.20 ± 0.03 eV
reaction energy: 0.90 ± 0.02 eV

reactant: C[C@@H](CCl)[C@@:1]1(C)[CH2:2][NH:3]1
product: CC(CCl)/[C:1](C)=[N:3]/[CH3:2]
bonds: broken C1–C2, N3–H4; formed C2–H4
barrier: 2.95 ± 0.02 eV
reaction energy: -0.46 ± 0.02 eV

reactant: C[C@@H:1](CCl)[C@@:2]1(C)C[NH:3]1
product: C[C:2]1=[N:3]C1.C[CH2:1]CCl
bonds: broken C1–C2, N3–H4; formed C1–H4
barrier: 4.46 ± 0.02 eV
reaction energy: 1.20 ± 0.02 eV

reactant: C[C@@]1(F)C[N:1]=C[C@@H:2]2CN[C@H:3]12
product: C[C@@]1(F)C[N:1]2C=[CH:2]CN[C@H:3]12
bonds: broken C2–C3; formed N1–C3
barrier: 2.54 ± 0.09 eV
reaction energy: 0.21 ± 0.03 eV